Reactions found by calculation (gas phase, electronic energies; products apart; closed-shell steps only)

C=CC(NC([CH3:1])=[O:2])[Se]C>>C=CC(NC(=[CH2:1])[OH:2])[Se]C
broken C1-H3; formed O2-H3
activation energy 68.9 ± 0.6 kcal/mol   reaction energy 25.4 ± 0.6 kcal/mol

CC(=O)[NH:5][CH:3]([CH:2]=[CH2:1])[Se:4]C>>CC(=O)/[N:5]=[CH:3]\[CH:2]([CH3:1])[Se:4]C
broken C3-Se4, N5-H6; formed C1-H6, C2-Se4
activation energy 74.7 ± 0.6 kcal/mol   reaction energy 2.9 ± 0.6 kcal/mol

C[Se]C([CH:2]=[CH2:1])[NH:3]C(C)=[O:4]>>C[Se]C1[CH2:2][CH2:1][O:4]C(C)=[N:3]1
broken N3-H5; formed C1-O4, C2-H5
activation energy 79.2 ± 0.6 kcal/mol   reaction energy 1.6 ± 0.6 kcal/mol

C[Se]C(NC([CH3:3])=[O:4])[CH:2]=[CH2:1]>>C[Se]C1NC(=[CH2:3])[O:4][CH2:1][CH2:2]1
broken C3-H5; formed C1-O4, C2-H5
activation energy 81.9 ± 0.6 kcal/mol   reaction energy 16.7 ± 0.6 kcal/mol

C=CC([Se]C)[NH:1][C:2](=O)[CH3:3]>>C=CC([Se]C)[N:1]=[C:2]=O.[CH4:3]
broken N1-H4, C2-C3; formed C3-H4
activation energy 87.0 ± 0.6 kcal/mol   reaction energy 18.1 ± 0.6 kcal/mol

C=[CH:1][CH:2]([Se]C)[NH:3]C(C)=O>>C=[CH2:1].C[Se]/[CH:2]=[N:3]/C(C)=O
broken C1-C2, N3-H4; formed C1-H4
activation energy 99.3 ± 0.7 kcal/mol   reaction energy 28.4 ± 0.6 kcal/mol

C[Se][CH:2](C=[CH2:1])[SiH3:3]>>C[Se]/[CH:2]=C/[CH2:1][SiH3:3]
broken C2-Si3; formed C1-Si3
activation energy 48.2 ± 0.5 kcal/mol   reaction energy 0.6 ± 0.4 kcal/mol

C[Se]C([CH:2]=[CH2:1])[SiH3:3]>>C[Se][C@@H]1[C@@H:2]([CH3:1])[SiH2:3]1
broken Si3-H4; formed C1-H4, C2-Si3
activation energy 55.7 ± 0.4 kcal/mol   reaction energy 8.4 ± 0.4 kcal/mol

C=C[CH:1]([Se:2]C)[SiH3:3]>>C=C[CH2:1][SiH2:3][Se:2]C
broken C1-Se2, Si3-H4; formed C1-H4, Se2-Si3
activation energy 60.1 ± 0.4 kcal/mol   reaction energy -23.3 ± 0.4 kcal/mol

C[Se:4][CH:3]([SiH3])[CH:2]=[CH2:1]>>C[Se:4][C@H:2]1[CH2:1][C@@H:3]1[SiH3]
broken C3-Se4; formed C1-C3, C2-Se4
activation energy 66.4 ± 2.0 kcal/mol   reaction energy 6.1 ± 0.4 kcal/mol

C=C[CH:1]([Se]C)c1ccc(F)c[cH:2]1>>C=C/[C:1]([Se]C)=C1/C=CC(F)=C[CH2:2]1
broken C1-H3; formed C2-H3
activation energy 88.7 ± 0.9 kcal/mol   reaction energy 27.0 ± 0.8 kcal/mol

C[Se][CH:2](C=[CH2:1])[CH:3](C)[CH3:4]>>C[CH:3]=[CH2:4].C[Se]/[CH:2]=C\[CH3:1]
broken C2-C3, C4-H5; formed C1-H5
activation energy 61.2 ± 0.6 kcal/mol   reaction energy 24.9 ± 0.6 kcal/mol

C[Se][CH:2](C=[CH2:1])[CH:3](C)[CH3:4]>>C[CH:3]=[CH2:4].C[Se]/[CH:2]=C/[CH3:1]
broken C2-C3, C4-H5; formed C1-H5
activation energy 61.5 ± 0.6 kcal/mol   reaction energy 25.3 ± 0.6 kcal/mol

C=C[CH:1]([Se:2]C)[CH:3](C)[CH3:4]>>C=C[C@H:1]([C@@H:3](C)[Se:2]C)[CH3:4]
broken C1-Se2, C3-C4; formed C1-C4, Se2-C3
activation energy 87.5 ± 0.7 kcal/mol   reaction energy 2.2 ± 0.6 kcal/mol

C[Se][CH:3](C(C)C)[CH:2]=[CH2:1]>>C[Se][CH2:3]C(C)C.[CH:1]#[CH:2]
broken C1-H4, C2-C3; formed C3-H4
activation energy 109.6 ± 2.1 kcal/mol   reaction energy 39.8 ± 0.6 kcal/mol